Reactions found by calculation (electronic energies, gas phase; products apart; closed-shell steps only)

CC#C[C:1](C)([NH2:2])[NH2:3] → CC#C[C:1](C)=[NH:2].[NH3:3] (loss of ammonia): broken C1-N3, N2-H4; formed N3-H4; activation energy 238 ± 2 kJ/mol, energy change 37 ± 2 kJ/mol

C[C:1]#C[C:2](C)(N)[NH2:3] → C[C:1](=C=[C:2](C)N)[NH2:3] ([1,3] shift of a group): broken C2-N3; formed C1-N3; activation energy 238 ± 2 kJ/mol, energy change -14 ± 2 kJ/mol

CC#[C:1][C:2](C)(N)[NH2:3] → CC#[CH:1].C[C:2](N)=[NH:3] (fragmentation): broken C1-C2, N3-H4; formed C1-H4; activation energy 241 ± 2 kJ/mol, energy change 38 ± 2 kJ/mol

CC(N)(C#C[CH3:1])[NH2:2] → CC(N)([C-]=C=[CH2:1])[NH3+:2] ([1,5] hydrogen shift): broken C1-H3; formed N2-H3; activation energy 248 ± 2 kJ/mol, energy change 217 ± 2 kJ/mol

CC#C[C:1](N)([CH3:2])[NH2:3] → CC#C[C:1](N)=[CH2:2].[NH3:3] (loss of ammonia): broken C1-N3, C2-H4; formed N3-H4; activation energy 299 ± 2 kJ/mol, energy change 54 ± 2 kJ/mol

C[NH:1]C1=[N:2]CCC1 → C/[N:1]=C1\CCC[NH:2]1 ([1,3] hydrogen shift): broken N1-H3; formed N2-H3; activation energy 223 ± 2 kJ/mol, energy change 13 ± 2 kJ/mol

CN[C:1]1=[N:2]CC[CH2:3]1 → CN[C@@H:1]1[N:2]2CC[C@H:3]12 (rearrangement): broken C3-H4; formed C1-H4, N2-C3; activation energy 388 ± 9 kJ/mol, energy change 221 ± 2 kJ/mol

C[NH:1][C:2]1=NCC[CH2:3]1 → C[N:1]=[C:2]=NCC[CH3:3] (rearrangement): broken N1-H4, C2-C3; formed C3-H4; activation energy 394 ± 2 kJ/mol, energy change 83 ± 2 kJ/mol

CC(C)([SiH3])[C:1]1=C[NH:2][CH2:3]C1 → CC(C)([SiH3])[C:1]1(C=[NH:2])C[CH2:3]1 ([1,3] shift of a group): broken N2-C3; formed C1-C3; activation energy 297 ± 9 kJ/mol, energy change 70 ± 3 kJ/mol

CC(C)([SiH3])C1=CN[CH2:1][CH2:2]1 → CC(C)([SiH3])C([CH-][NH+]=[CH2:1])=[CH2:2] (ring opening): broken C1-C2; activation energy 299 ± 9 kJ/mol, energy change 175 ± 3 kJ/mol

Fc1ccc(CC(O[BH3-:3])=[OH+:1])[cH:2]c1 → Fc1ccc(CC(O[BH2:3])=[O:1])[cH:2]c1.[H:5][H:6] (loss of hydrogen): broken O1-H4, C2-H5, B3-H6; formed C2-H4, H5-H6; activation energy 286 ± 4 kJ/mol, energy change -5 ± 4 kJ/mol

[BH3-]OC(C[c:2]1ccc(F)c[cH:3]1)=[OH+:1] → [BH3-]OC1=[O+:1][C@H:3]2C=C(F)C=C[C@@H:2]2C1 (rearrangement): broken O1-H4; formed O1-C3, C2-H4; activation energy 327 ± 4 kJ/mol, energy change 168 ± 4 kJ/mol

[OH+]=C(Cc1c[cH:2]c(F)c[cH:3]1)[O:1][BH3-:4] → OC(CC1=C[CH:2]([BH2:4])C(F)=C[CH2:3]1)=[O:1] (rearrangement): broken O1-B4, B4-H5; formed C2-B4, C3-H5; activation energy 344 ± 4 kJ/mol, energy change 85 ± 4 kJ/mol

CC/[N:1]=C(\C)[CH2:2][CH:3](N)[OH:4] → CC[NH:1]C(C)=[CH2:2].N[CH:3]=[O:4] (fragmentation): broken C2-C3, O4-H5; formed N1-H5; activation energy 130 ± 3 kJ/mol, energy change 25 ± 3 kJ/mol

CC/N=C(\C)C[CH:1]([NH2:2])[OH:3] → CC/N=C(\C)C[CH:1]=[O:3].[NH3:2] (loss of ammonia): broken C1-N2, O3-H4; formed N2-H4; activation energy 187 ± 3 kJ/mol, energy change 62 ± 3 kJ/mol

CC/N=C(\C)C[CH:1]([NH2:2])[OH:3] → CC/N=C(\C)C[CH:1]=[NH:2].[OH2:3] (loss of water): broken C1-O3, N2-H4; formed O3-H4; activation energy 245 ± 3 kJ/mol, energy change 76 ± 3 kJ/mol

CC/N=C(\C)[CH2:1][CH:2](N)[OH:3] → CCN=C(C)[CH3:1].N[CH:2]=[O:3] (fragmentation): broken C1-C2, O3-H4; formed C1-H4; activation energy 260 ± 3 kJ/mol, energy change 14 ± 3 kJ/mol

CC/[N:1]=C(\C)[CH2:2]C(N)O → CC[NH:1]/C(C)=[CH:2]\C(N)O ([1,3] hydrogen shift): broken C2-H3; formed N1-H3; activation energy 281 ± 3 kJ/mol, energy change 27 ± 3 kJ/mol

C[C@@H:3]1CO[C@H:2]1[BH2:1] → C[CH:3]1C[O+]=[CH:2][BH2-:1]1 ([1,2] shift of a group): broken C2-C3; formed B1-C3; activation energy 62 ± 2 kJ/mol, energy change -46 ± 2 kJ/mol

C[C@H]1[C@H:2]([BH2:1])[O:3][CH2:4]1 → CC1[CH2:2][BH2-:1][O+:3]=[CH:4]1 (rearrangement): broken B1-H5, C2-O3, C4-H6; formed B1-O3, B1-H6, C2-H5; activation energy 181 ± 2 kJ/mol, energy change -149 ± 2 kJ/mol

CO[C@](CN)([C@@H](Cl)[SH:3])[C:1](C)=[S:2] → CO[C@]1(CN)[C@@H](Cl)[S:3][C@:1]1(C)[SH:2] (rearrangement): broken S3-H4; formed C1-S3, S2-H4; activation energy 159 ± 3 kJ/mol, energy change -21 ± 3 kJ/mol

CO[C@@](CN)(C(C)=S)[C@H:1]([SH:2])[Cl:3] → COC(CN)(C(C)=S)[CH:1]=[S:2].[ClH:3] (loss of hydrogen chloride): broken C1-Cl3, S2-H4; formed Cl3-H4; activation energy 167 ± 3 kJ/mol, energy change 59 ± 3 kJ/mol

CC([C@@:3](CN)([C@H](S)Cl)[O:2][CH3:1])=[S:4] → C/C(=[C:3](\CN)C(S)Cl)[SH:4].[CH2:1]=[O:2] (loss of formaldehyde): broken C1-H5, O2-C3; formed S4-H5; activation energy 180 ± 3 kJ/mol, energy change 38 ± 3 kJ/mol

CO[C@@:1](CN)(C(C)=[S:2])[C@@H:3](Cl)[SH:4] → CO/[C:1](CN)=C(\C)[SH:2].Cl[CH:3]=[S:4] (fragmentation): broken C1-C3, S4-H5; formed S2-H5; activation energy 181 ± 3 kJ/mol, energy change 87 ± 3 kJ/mol

CO[C@@](CN)(C([CH3:1])=[S:2])[C@H](S)Cl → CO[C@@](CN)(C(=[CH2:1])[SH:2])[C@H](S)Cl ([1,3] hydrogen shift): broken C1-H3; formed S2-H3; activation energy 256 ± 3 kJ/mol, energy change 26 ± 3 kJ/mol

ClC[C@@H:4]1C(=[S:3])[C@H:2]1C=[CH2:1] → ClC/[CH:4]=C1\[CH:2]=C[CH2:1][S:3]1 ([3,3] sigmatropic shift): broken C2-C4; formed C1-S3; activation energy 88 ± 2 kJ/mol, energy change -165 ± 2 kJ/mol

C=C[C@@H]1[C:1](=[S:2])[C@H:3]1[CH2:4][Cl:5] → C=CC([C:1][S:2][Cl:5])[CH:3]=[CH2:4] (rearrangement): broken C1-C3, C4-Cl5; formed S2-Cl5; activation energy 169 ± 2 kJ/mol, energy change 45 ± 2 kJ/mol